[1,3] shift of a group: 19 computed examples (electronic energies, gas phase; closed-shell steps only; machine-learned potential)

(barrier, reaction energy; kcal/mol)
C#CC1(Cl)N=COC1(C)C | C#CC1=NC(Cl)OC1(C)C | 35 ± 1 | -2 ± 1
C1=C2OCSC(O2)S1 | S=C[C@@]12OCS[C@@H]1O2 | 38 ± 2 | -10 ± 1
C=C(F)[C@@]1(Br)CC[C@H](F)C1 | F/C(CBr)=C1/CCC(F)C1 | 44 ± 2 | -2 ± 1
C/C(Br)=C1\SCSNS1 | CC1(Br)NSCSC1=S | 44 ± 2 | -8 ± 1
C=CN(OC=O)C(C)C | CC(C)/N=C\COC=O | 48 ± 1 | -34 ± 1
Fc1coc2c1SCO2 | FC1=COC2(CO2)C1=S | 51 ± 2 | 11 ± 1
CO/C=N/C=C(/N)Cl | CN(C=O)/C=C(/N)Cl | 56 ± 1 | -14 ± 1
C=C1O[C@@H]2CN(N)[C@H]12 | NN1C[C@H]2CC(=O)[C@H]21 | 59 ± 2 | -16 ± 1
CC1OCN=C1O | C=N[C@@]1(O)O[C@H]1C | 59 ± 1 | 30 ± 1
CC([O-])C1CC1 | CC1[CH-]CCO1 | 60 ± 2 | 16 ± 1
C=C(C)OC=C=C=CC | C=C(C)C(=C=CC)C=O | 61 ± 1 | -29 ± 1
OC/N=C(\F)Br | C=NC(O)(F)Br | 65 ± 1 | -4 ± 1
CNOC(=N)OC | CNOC(=O)NC | 65 ± 1 | -22 ± 1
OC(S)C#C/C=C/F | OC(=C=CS)/C=C/F | 66 ± 1 | -4 ± 1
CC1(C#CN=O)CO1 | CC1(C(=O)C#N)CO1 | 66 ± 1 | -89 ± 1
CN(C(N)=S)C(F)Cl | CS/C(N)=N/C(F)Cl | 68 ± 1 | 4 ± 1
CN(C#N)/C=N/N | CN(N)/C=N/C#N | 69 ± 1 | -7 ± 1
O/C=C1/COCN1 | C=C1NCOC1O | 70 ± 1 | -6 ± 1
CCC(O)/C(OC)=C(/C)O | CCC(O)C(=O)C(C)(C)O | 77 ± 2 | -25 ± 1